Isomers, calculated energies in kJ/mol (gas phase, electronic energies; best shapes found; machine-learned potential, ±2 kJ/mol)

CC1CN(C)CSN1  0
CC(=N)CN(C)CS  6
CC(=N)C[NH+](C)C[S-]  82